Calculated barriers (electronic energies, gas phase; closed-shell steps only; machine-learned potential, ±0.7 kcal/mol)

F[C:3](/N=C1\OCCS1)=[C:2]=[NH:1] → F[C:3]1(/N=C2\OCCS2)[N:1]=[CH:2]1 (rearrangement): broken N1–H4; formed N1–C3, C2–H4; Ea = 59 kcal/mol

FC(=C=[NH:1])/[N:2]=C1\OCCS1 → F[C-](C#[N:1])/[NH+:2]=C1\OCCS1 ([1,4] hydrogen shift): broken N1–H3; formed N2–H3; Ea = 68 kcal/mol